Loss of isocyanic acid: 6 computed examples (gas phase, electronic energies; reactants and products apart; closed-shell steps only; from a machine-learned potential, ±3 kJ/mol)

(barrier, reaction energy; kJ/mol)
CP(C)CCOC(N)=O | CP(C)CCO.N=C=O | 236 | 101
C/C(OC#N)=C(\O)SNO | C=C=C(O)SNO.N=C=O | 201 | 30
CC(C#N)(C=O)C(N)=O | CC(C#N)C=O.N=C=O | 300 | 62
O=C=NSC1CN1 | N=C=O.S=C1CN1 | 311 | 23
CC(C#N)(C=O)C(N)=O | CC(=C=N)C=O.N=C=O | 223 | 132
CNC.N#CC(N)=O | CNC.N=C=O.[C-]#[NH+] | 92 | 115